Lowest calculated barriers found (electronic energies, gas phase; reactants and products apart; machine-learned potential, ±0.4 kcal/mol)

{"reactant": "O=C=C(CCC(=O)O)C(=O)O", "reactions_kcal_mol": [{"product": "C=C(O)OC(=O)C(=C)C(=O)O", "reaction_energy": 27.6, "barrier": 54.0, "type": "[3,3] sigmatropic shift"}, {"product": "O=C1CCC(C(=O)O)C(=O)O1", "reaction_energy": -9.2, "barrier": 54.7}, {"product": "O=C=CCCC(=O)O.O=C=O", "reaction_energy": 2.4, "barrier": 59.8, "type": "loss of carbon dioxide"}, {"product": "O=C(O)C1CC=C(O)OC1=O", "reaction_energy": 7.4, "barrier": 60.7}, {"product": "O=C(O)C1=CCC(O)OC1=O", "reaction_energy": 7.0, "barrier": 68.3}, {"product": "O.O=C=CCC(=C=O)C(=O)O", "reaction_energy": 40.7, "barrier": 84.2, "type": "loss of water"}]}
{"reactant": "CC(F)=C=S.CNC1=CCN1", "reactions_kcal_mol": [{"product": "CN[C@]1([C@@](C)(F)C=S)C=CN1", "reaction_energy": -29.0, "barrier": 42.0, "type": "addition"}]}